Calculated reactions, lowest barriers found (gas phase, electronic energies; products apart; machine-learned potential)

Reactant: C=NC[C@H]1C=C=N[C@H](C)C1
Product: C=CC.C=NC/C=C/C#N
Reaction energy: -0.59 ± 0.03 eV
Barrier: 0.99 ± 0.03 eV

Reactant: C=NC[C@H]1C=C=N[C@H](C)C1
Product: C=NC[C@@H]1C[C@@H](C)[C@H]1C#N
Reaction energy: -1.63 ± 0.03 eV
Barrier: 1.32 ± 0.09 eV

Reactant: C=NC[C@H]1C=C=N[C@H](C)C1
Product: C=NC.CC1C=CC=C=N1
Reaction energy: 1.16 ± 0.03 eV
Barrier: 2.53 ± 0.03 eV